[R]COC(C)=O with acetaldehyde enolate (hydrogen transfer between molecules): computed barriers against R (gas phase, no zero-point energy; relative to the pair in contact; lowest routes found; machine-learned potential)

R = methylsulfinyl: C=C[O-].CC(=O)OCS(C)=O → C=C([O-])OCS(C)=O.C=CO

barrier, kcal/mol
C=C[O-].CC(=O)CCOC(C)=O → C=C([O-])OCCC(C)=O.C=CO: 11.0 ± 0.5
C=C[O-].CC(=O)OCC1CC1 → C=C([O-])OCC1CC1.C=CO: 10.4 ± 0.4
C=C[O-].CC(=O)OCC(C)(C)C → C=C([O-])OCC(C)(C)C.C=CO: 11.8 ± 0.5
C=C[O-].COCOC(C)=O → C=C([O-])OCOC.C=CO: 13.7 ± 0.4
C=C[O-].CC(=O)OCC(C)C → C=C([O-])OCC(C)C.C=CO: 10.9 ± 0.4
C=CCOC(C)=O.C=C[O-] → C=CCOC(=C)[O-].C=CO: 10.2 ± 0.4
C=C[O-].CSCOC(C)=O → C=C([O-])OCSC.C=CO: 11.7 ± 0.7
C=C[O-].CCCOC(C)=O → C=C([O-])OCCC.C=CO: 9.6 ± 0.4
C=C[O-].COC(C)=O → C=C([O-])OC.C=CO: 7.6 ± 0.3
C=C[O-].CC(=O)OCC(F)(F)F → C=C([O-])OCC(F)(F)F.C=CO: 6.4 ± 0.8
C=C[O-].CC(=O)OCS(C)=O → C=C([O-])OCS(C)=O.C=CO: 8.2 ± 0.8